Easiest reactions found, calculated (gas phase, electronic energies; relative to the pair in contact; products in contact; from a machine-learned potential, ±3 kJ/mol)

{"reactant": "CC#CCS.CC(=O)[O-]", "reactions_kj_mol": [{"product": "CC#CC[S-].CC(=O)O", "reaction_energy": 2, "barrier": 14, "type": "hydrogen transfer between molecules"}, {"product": "CC(=O)O/C(C)=[C-]\\CS", "reaction_energy": 114, "barrier": 127, "type": "addition"}, {"product": "C/C=C(/C[S-])OC(C)=O", "reaction_energy": -47, "barrier": 128, "type": "addition"}, {"product": "C=C=C(C)OC(C)=O.[SH-]", "reaction_energy": 89, "barrier": 160}, {"product": "CC#CCOC(C)=O.[SH-]", "reaction_energy": 67, "barrier": 163, "type": "substitution at carbon"}]}
{"reactant": "CC(=O)[O-].O=[N+]([O-])c1ccc(CS)cc1", "reactions_kj_mol": [{"product": "CC(=O)O.[O-][N+]([O-])=C1C=CC(=CS)C=C1", "reaction_energy": 43, "barrier": 59, "type": "hydrogen transfer between molecules"}]}
{"reactant": "CC(=O)CS.CC(=O)[O-]", "reactions_kj_mol": [{"product": "CC(=O)C[S-].CC(=O)O", "reaction_energy": -2, "barrier": 6, "type": "hydrogen transfer between molecules"}, {"product": "C/C([O-])=C/S.CC(=O)O", "reaction_energy": 73, "barrier": 85, "type": "hydrogen transfer between molecules"}, {"product": "COC(C)=O.O=[C-]CS", "reaction_energy": 300, "barrier": 356, "type": "substitution at carbon"}]}
{"reactant": "CC(=O)[O-].N#Cc1ccc(CS)cc1", "reactions_kj_mol": [{"product": "CC(=O)O.N#Cc1ccc(C[S-])cc1", "reaction_energy": -7, "barrier": 5, "type": "hydrogen transfer between molecules"}, {"product": "CC(=O)OCc1ccc(C#N)cc1.[SH-]", "reaction_energy": 68, "barrier": 298, "type": "substitution at carbon"}]}